Computed reactant, transition state and product (electronic energies, gas phase; ±0.018 eV)

BCN(C)CF → BC(F)N(C)C

Reactant (Å):
B 1.57 -1.54 -0.27
C 0.37 -0.85 0.44
N 0.06 0.52 0.04
C -0.91 1.13 0.93
C -0.39 0.56 -1.31
F -0.37 1.87 -1.77
H 1.84 -2.65 0.04
H 2.23 -0.98 -1.09
H 0.66 -0.83 1.50
H -0.51 -1.51 0.43
H -0.50 1.17 1.94
H -1.86 0.57 0.96
H -1.12 2.15 0.61
H -1.43 0.21 -1.44
H 0.28 -0.03 -1.94

Transition state (Å), 3.05 eV above it:
B 1.19 -1.05 -0.82
C 0.33 -0.84 0.73
N 0.08 0.53 0.29
C -1.11 1.18 0.82
C 0.07 0.31 -1.14
F 0.65 1.30 -1.88
H 1.38 -2.05 -1.45
H 2.09 -0.33 -0.59
H 1.02 -0.95 1.56
H -0.60 -1.38 0.96
H -0.99 1.32 1.89
H -2.02 0.59 0.65
H -1.23 2.15 0.36
H -0.95 0.21 -1.55
H -0.00 -1.19 -0.77

Product (Å), at 0.18 eV:
B 1.22 -0.86 -1.39
C 0.10 -0.86 1.02
N -0.05 0.40 0.33
C -1.34 1.03 0.53
C 0.49 0.48 -0.98
F 1.37 1.58 -1.07
H 0.56 -1.79 -1.73
H 2.41 -0.93 -1.38
H -0.01 -0.71 2.10
H -0.62 -1.63 0.71
H -1.53 1.13 1.60
H -2.17 0.46 0.09
H -1.32 2.03 0.09
H -0.29 0.72 -1.71
H 1.11 -1.25 0.86

Bond lengths, start to saddle to product (Å; atoms in order): B1-C2 1.55, 1.79, 2.67; C5-H15 1.09, 1.55, 2.60; B1-C5 3.06, 1.80, 1.58; C2-H15 2.52, 1.58, 1.09